Calculated relative energies of isomers, kcal/mol (gas phase, electronic energies; best shapes found)

C[C@H]1B[C@@H](N)C[C@]1(N)CS  0.0
C=C[NH2+][BH2-]C(C)C(=N)CS  2.2 ± 0.7
B[C@H](C)[C@](N)(/C=C/N)CS  18.8 ± 0.7
C=C[BH2-]C(CN)C(=[NH2+])CS  26.6 ± 0.7

---

CNCOC(=O)SNC  0.0
CNSC1(O)CNCO1  9.8 ± 0.6
CNSN(C)COC=O  11.4 ± 0.6

---

C[C@H]1C=N[C@@H](C#N)O1  0.0
N#C/C=N/CCC=O  5.4 ± 0.6
C=COC(C#N)N=C  27.2 ± 0.6
C=NC=C=NCC=O  38.1 ± 0.6

---

O=CCCC(=S)N=O  0.0
S=C1CC2COON12  43.0 ± 2.1
O=[N+]1C(=S)CC1C[O-]  45.2 ± 2.1
O=[O+]CC1CC([S-])=N1  72.2 ± 2.1

---

C=C1CNSCN1  0.0
SNCC1=NCC1  14.7 ± 0.5
C1CC2(CNS2)N1  20.8 ± 0.5

---

C[C@H]1NC[C@H](F)N1  0.0
C/C=N/C(F)CN  8.4 ± 0.5
C=CNC(F)CN  10.6 ± 0.5
CNC(C)/N=C\F  13.1 ± 0.5
C/C=N\C(F)CN  13.2 ± 0.5